Easiest reactions found, calculated (gas phase, no zero-point energy; reactants and products apart; closed-shell steps only; machine-learned potential)

C#CC(N)(/C=C/O)OCC
- C#CC(=N)/C=C/O.CCO: barrier 194 ± 3 kJ/mol; ΔE 34 ± 3 kJ/mol  (loss of ethanol)

CCC1=C(F)CNC=N1
- C=C(F)/C(CC)=N\C=N: barrier 173 ± 3 kJ/mol; ΔE 73 ± 3 kJ/mol  (ring opening)
- CCC1=NC=NCC1F: barrier 218 ± 3 kJ/mol; ΔE 5 ± 3 kJ/mol  ([1,5] hydrogen shift)
- CCC1=NCNC=C1F: barrier 249 ± 3 kJ/mol; ΔE 28 ± 3 kJ/mol  ([1,5] hydrogen shift)
- CC[C-]1[NH+]=CNC=C1F: barrier 264 ± 3 kJ/mol; ΔE 157 ± 3 kJ/mol  (hydrogen shift)
- FC1CNC=NC12CC2: barrier 345 ± 9 kJ/mol; ΔE 32 ± 3 kJ/mol
- C=N/C=N\C(=C\F)CC: barrier 440 ± 3 kJ/mol; ΔE 121 ± 3 kJ/mol

CN(O)C1N=NCCS1
- C1=NN=CSC1.CNO: barrier 156 ± 3 kJ/mol; ΔE 31 ± 3 kJ/mol
- C/N=C1\N=NCCS1.O: barrier 237 ± 3 kJ/mol; ΔE -119 ± 3 kJ/mol  (loss of water)
- C=N/N=C\N(C)O.C=S: barrier 239 ± 3 kJ/mol; ΔE 103 ± 3 kJ/mol  (retro-[4+2] cycloaddition)
- CN(O)/C=N/NCC=S: barrier 243 ± 3 kJ/mol; ΔE 34 ± 3 kJ/mol
- CN1SCCN=NC1O: barrier 270 ± 3 kJ/mol; ΔE -105 ± 3 kJ/mol

O=C(CS)SCC(F)(F)F
- OC1(SCC(F)(F)F)CS1: barrier 163 ± 3 kJ/mol; ΔE 80 ± 3 kJ/mol
- FC(F)(F)CS.O=C1CS1: barrier 205 ± 3 kJ/mol; ΔE 135 ± 3 kJ/mol
- FC(F)(F)COC(=S)CS: barrier 278 ± 3 kJ/mol; ΔE 63 ± 3 kJ/mol  ([1,3] shift of a group)
- O/C(=C\S)SCC(F)(F)F: barrier 293 ± 3 kJ/mol; ΔE 58 ± 3 kJ/mol  ([1,3] hydrogen shift)
- F.O=C(CS)SC=C(F)F: barrier 303 ± 3 kJ/mol; ΔE 133 ± 3 kJ/mol  (loss of hydrogen fluoride)
- C=S.O=CSCC(F)(F)F: barrier 456 ± 3 kJ/mol; ΔE 133 ± 3 kJ/mol

C#CNC=O.O=c1ccn(O)o1
- O=C[NH+]=C=CC1C=C([O-])ON1O: barrier 121 ± 4 kJ/mol; ΔE 99 ± 9 kJ/mol  (addition)
- N=C=CC1(OC=O)C=CN(O)O1: barrier 204 ± 4 kJ/mol; ΔE -40 ± 4 kJ/mol

B.CC(C)(C)c1ccc[nH]1
- B[C@H]1C=CN[C@@H]1C(C)(C)C: barrier 8 ± 3 kJ/mol; ΔE -28 ± 3 kJ/mol  (addition)
- BC1(C(C)(C)C)CC=CN1: barrier 20 ± 3 kJ/mol; ΔE -24 ± 3 kJ/mol  (addition)
- CC(C)(C)C12[BH2-][NH+]1CC=C2: barrier 115 ± 3 kJ/mol; ΔE -83 ± 3 kJ/mol

CCCSC(=O)CC#N
- C=CC.N#CCC(O)=S: barrier 233 ± 3 kJ/mol; ΔE 121 ± 3 kJ/mol  (loss of propene)
- CCCS.N#CC=C=O: barrier 265 ± 3 kJ/mol; ΔE 141 ± 3 kJ/mol
- C=CC.N#CCC(=O)S: barrier 297 ± 3 kJ/mol; ΔE 111 ± 3 kJ/mol  (loss of propene)
- CCCSC(=O)C=C=N: barrier 349 ± 3 kJ/mol; ΔE 81 ± 3 kJ/mol

C1=C[C@@H]2C[C@@H](C2)S1
- C=CC/C=C\C=S: barrier 186 ± 9 kJ/mol; ΔE 47 ± 2 kJ/mol
- S=CCC1C=CC1: barrier 360 ± 2 kJ/mol; ΔE 94 ± 2 kJ/mol

C=CC/C(=C\C(=C)O)CC
- CC[C@]12C=C(O)CC[C@H]1C2: barrier 146 ± 2 kJ/mol; ΔE -63 ± 2 kJ/mol
- CCC1=CC(=O)CCCC1: barrier 169 ± 2 kJ/mol; ΔE -122 ± 2 kJ/mol

CC(C)(C)CSC(=O)CBr
- CC(C)(C)CS.O=C=CBr: barrier 273 ± 3 kJ/mol; ΔE 171 ± 3 kJ/mol
- CC(C)(C)CS/C(O)=C/Br: barrier 295 ± 3 kJ/mol; ΔE 69 ± 3 kJ/mol  ([1,3] hydrogen shift)
- CC(C)(CS)CC(=O)CBr: barrier 341 ± 3 kJ/mol; ΔE 33 ± 3 kJ/mol
- CC(C)(C)CC(=O)SCBr: barrier 386 ± 3 kJ/mol; ΔE 0 ± 3 kJ/mol

BO.[SiH3]c1ccc[nH]1
- OBC1([SiH3])CC=CN1: barrier 128 ± 2 kJ/mol; ΔE -11 ± 2 kJ/mol  (addition)
- OB[C@H]1C=CN[C@@H]1[SiH3]: barrier 132 ± 2 kJ/mol; ΔE -6 ± 2 kJ/mol  (addition)
- OBn1cccc1[SiH3].[H][H]: barrier 137 ± 2 kJ/mol; ΔE -89 ± 2 kJ/mol
- OBC1([SiH3])C=CCN1: barrier 160 ± 2 kJ/mol; ΔE -15 ± 2 kJ/mol  (addition)
- OB[C@H]1C=C[C@H]([SiH3])N1: barrier 166 ± 2 kJ/mol; ΔE -5 ± 2 kJ/mol  (addition)

C[C@H](Cl)[C@@](C)(O)C(F)(F)C#N
- C=CC(C)(O)C(F)(F)C#N.Cl: barrier 234 ± 3 kJ/mol; ΔE 80 ± 3 kJ/mol  (loss of hydrogen chloride)
- CC(=O)C(C)Cl.N=C=C(F)F: barrier 254 ± 3 kJ/mol; ΔE 216 ± 3 kJ/mol
- CC(C)C(=O)C(F)(F)C#N.Cl: barrier 274 ± 3 kJ/mol; ΔE 55 ± 3 kJ/mol  (loss of hydrogen chloride)
- CC(=O)C(C)C(F)(F)C#N.Cl: barrier 280 ± 3 kJ/mol; ΔE 22 ± 3 kJ/mol  (loss of hydrogen chloride)
- C[C@H](Cl)[C@@]1(C)OC(=N)C1(F)F: barrier 325 ± 3 kJ/mol; ΔE 28 ± 3 kJ/mol
- C/C(Cl)=C(/C)C(F)(F)C#N.O: barrier 327 ± 3 kJ/mol; ΔE 64 ± 3 kJ/mol  (loss of water)
- C=C(O)C(C)Cl.N=C=C(F)F: barrier 335 ± 3 kJ/mol; ΔE 260 ± 3 kJ/mol
- CC(=O)C(C)Cl.N#CC(F)F: barrier 374 ± 3 kJ/mol; ΔE 62 ± 3 kJ/mol
- CC(=O)C(F)(F)C#N.CCCl: barrier 404 ± 3 kJ/mol; ΔE 74 ± 3 kJ/mol